Calculated reaction energies (gas phase, electronic energies; products apart; closed-shell steps only; from a machine-learned potential, ±3 kJ/mol)

O=C(O)CNc1ccccc1
→ C=C(O)OC1C=CC=CC1=N: ΔE = 238 kJ/mol
→ CNc1ccccc1.O=C=O: ΔE = -17 kJ/mol
→ O=C(O)C/N=C1\C=CC=CC1: ΔE = 120 kJ/mol
→ O=C1CN[C@H]2C=CC=C[C@@H]2O1: ΔE = 148 kJ/mol


O=C(O)CNc1ccc(Cl)cc1
→ CNc1ccc(Cl)cc1.O=C=O: ΔE = -18 kJ/mol
→ O.O=C=CNc1ccc(Cl)cc1: ΔE = 179 kJ/mol
→ O=C(O)C/N=C1\C=CC(Cl)=CC1: ΔE = 120 kJ/mol